Easiest reactions found, calculated (electronic energies, gas phase; relative to the pair in contact; products in contact; ±0.5 kcal/mol)

{"reactant": "CP(C)CF.C[O-]", "reactions_kcal_mol": [{"product": "CO.[CH2-]P(C)CF", "barrier": 7.1, "reaction_energy": 4.8, "type": "hydrogen transfer between molecules"}, {"product": "CO.CP(C)[CH-]F", "barrier": 7.2, "reaction_energy": 5.9, "type": "hydrogen transfer between molecules"}, {"product": "COCP(C)C.[F-]", "barrier": 10.9, "reaction_energy": -20.4, "type": "substitution at carbon"}, {"product": "COP(C)C.[CH2-]F", "barrier": 45.8, "reaction_energy": 26.2, "type": "substitution at phosphorus"}]}

* * *

{"reactant": "C[O-].FCc1ccc(Cl)cc1", "reactions_kcal_mol": [{"product": "CO.FCc1[c-]cc(Cl)cc1", "barrier": 5.7, "reaction_energy": 5.1, "type": "hydrogen transfer between molecules"}, {"product": "CO.FCc1c[c-]c(Cl)cc1", "barrier": 8.3, "reaction_energy": 5.5, "type": "hydrogen transfer between molecules"}, {"product": "CO.F[CH-]c1ccc(Cl)cc1", "barrier": 9.3, "reaction_energy": 4.5, "type": "hydrogen transfer between molecules"}, {"product": "COCc1ccc(Cl)cc1.[F-]", "barrier": 15.0, "reaction_energy": -22.0, "type": "substitution at carbon"}]}

* * *

{"reactant": "CC(=O)CF.C[O-]", "reactions_kcal_mol": [{"product": "C/C([O-])=C\\F.CO", "barrier": 2.6, "reaction_energy": -6.4, "type": "hydrogen transfer between molecules"}]}